Calculated reactions, lowest barriers found (electronic energies, gas phase; products apart; machine-learned potential)

N#COCC1CCCN1
* C=C1CCCN1.N=C=O, ΔE -58 ± 3 kJ/mol, barrier 155 ± 3 kJ/mol
* N=C1OCC2CCCN12, ΔE -106 ± 3 kJ/mol, barrier 217 ± 3 kJ/mol
* N#CN1CCCC1CO, ΔE -53 ± 3 kJ/mol, barrier 226 ± 3 kJ/mol
* N#COCC1C[CH-]C[NH2+]1, ΔE 307 ± 3 kJ/mol, barrier 329 ± 3 kJ/mol
* C=NC(CC)COC#N, ΔE 49 ± 3 kJ/mol, barrier 444 ± 3 kJ/mol

* * *

C=CC(N=C)N=C
* C#N.C=C/C=N/C, ΔE -21 ± 2 kJ/mol, barrier 160 ± 2 kJ/mol
* C#N.C=N/C=C/C, ΔE -15 ± 2 kJ/mol, barrier 174 ± 2 kJ/mol
* C#N.C=C/C=N\C, ΔE -5 ± 2 kJ/mol, barrier 188 ± 2 kJ/mol
* C=N[C@@H]1[C@H]2CCN21, ΔE 61 ± 2 kJ/mol, barrier 249 ± 9 kJ/mol
* C=NC1C=NCC1, ΔE -94 ± 2 kJ/mol, barrier 327 ± 3 kJ/mol

* * *

N=C1CCOC1O
* N=C(C=O)CCO, ΔE 20 ± 2 kJ/mol, barrier 189 ± 2 kJ/mol
* NC1CCOC1=O, ΔE -86 ± 2 kJ/mol, barrier 229 ± 2 kJ/mol
* C=CC(=N)C(O)O, ΔE 19 ± 2 kJ/mol, barrier 318 ± 2 kJ/mol
* NC1=C(O)OCC1, ΔE 13 ± 2 kJ/mol, barrier 341 ± 2 kJ/mol
* CCC(=N)C(=O)O, ΔE -94 ± 2 kJ/mol, barrier 350 ± 9 kJ/mol
* N=CCCOC=O, ΔE -20 ± 2 kJ/mol, barrier 350 ± 2 kJ/mol

* * *

N[C@@]12S[C@]1(F)[C@@H]2Br
* NC1(Br)C=C(F)S1, ΔE -133 ± 2 kJ/mol, barrier 52 ± 2 kJ/mol

* * *

NSC1(O)CCO1
* NSC(=O)CCO, ΔE -85 ± 2 kJ/mol, barrier 155 ± 2 kJ/mol
* NS.O=C1CCO1, ΔE 4 ± 2 kJ/mol, barrier 169 ± 2 kJ/mol
* C=C.NSC(=O)O, ΔE -41 ± 2 kJ/mol, barrier 226 ± 2 kJ/mol
* NC1(O)CCOS1, ΔE -36 ± 2 kJ/mol, barrier 230 ± 3 kJ/mol
* C=C(O)SN.C=O, ΔE 79 ± 2 kJ/mol, barrier 246 ± 2 kJ/mol
* NSC1=CCO1.O, ΔE 118 ± 2 kJ/mol, barrier 310 ± 2 kJ/mol
* CCOC(=O)SN, ΔE -120 ± 2 kJ/mol, barrier 332 ± 2 kJ/mol

* * *

C/C=N/C(C)C(C)(C)S
* C[C@@H]1N[C@H](C)C(C)(C)S1, ΔE -55 ± 3 kJ/mol, barrier 133 ± 3 kJ/mol
* C/C=N/CC.CC(C)=S, ΔE 89 ± 3 kJ/mol, barrier 204 ± 3 kJ/mol
* CCN1SC(C)(C)C1C, ΔE 65 ± 3 kJ/mol, barrier 260 ± 9 kJ/mol
* C/C=N/C(C)=C(C)C.S, ΔE 83 ± 3 kJ/mol, barrier 272 ± 3 kJ/mol
* C=C(C)C(C)/N=C/C.S, ΔE 92 ± 3 kJ/mol, barrier 272 ± 3 kJ/mol
* C=CNC(C)C(C)(C)S, ΔE 25 ± 3 kJ/mol, barrier 289 ± 3 kJ/mol
* C[C@@H]1C[C@@](C)(S)[C@@H](C)N1, ΔE -35 ± 3 kJ/mol, barrier 425 ± 3 kJ/mol